Calculated barriers (gas phase, no zero-point energy; relative to separate molecules; machine-learned potential)

{
  "reactant": "C[Si](C)(C)CCl.F",
  "reactions_kcal_mol": [
    {
      "product": "C.C[Si](C)(F)CCl",
      "barrier": 39.2,
      "error": 0.5
    },
    {
      "product": "CCl.C[Si](C)(C)F",
      "barrier": 42.4,
      "error": 0.5
    }
  ]
}

* * *

{
  "reactant": "C/N=C/C(=C=S)OCNC=O",
  "reactions_kcal_mol": [
    {
      "product": "C/N=C/C(=O)C=S.C=NC=O",
      "barrier": 52.1,
      "error": 0.8
    },
    {
      "product": "C/N=C/C(=C=S)OC/N=C/O",
      "barrier": 54.2,
      "error": 0.8,
      "type": "[1,3] hydrogen shift"
    },
    {
      "product": "C=NC1C(S)=C1OCNC=O",
      "barrier": 56.1,
      "error": 0.8
    },
    {
      "product": "C/N=C/C([O-])=C=[S+]CNC=O",
      "barrier": 56.1,
      "error": 2.1,
      "type": "[1,4] shift of a group"
    },
    {
      "product": "CN=C=C1OCNCOC1=S",
      "barrier": 81.9,
      "error": 0.8
    }
  ]
}

* * *

{
  "reactant": "C/C(Br)=N/C(C)C(=O)C#N",
  "reactions_kcal_mol": [
    {
      "product": "Br.Cc1nc(C)c(C#N)o1",
      "barrier": 42.1,
      "error": 0.7,
      "type": "loss of hydrogen bromide"
    },
    {
      "product": "C=C(Br)NC(C)C(=O)C#N",
      "barrier": 72.8,
      "error": 0.7,
      "type": "[1,3] hydrogen shift"
    },
    {
      "product": "C/C(Br)=N/C(C)=C(/O)C#N",
      "barrier": 74.9,
      "error": 0.8,
      "type": "[1,3] hydrogen shift"
    }
  ]
}